Calculated reactions (electronic energies, gas phase; from a machine-learned potential, ±0.6 kcal/mol)

Reactions of CC(Cl)CC(=[NH2+])[BH2-]F
  C[C@@H](Cl)C[C@@H](N)BF   barrier 8.4 kcal/mol  ([1,2] hydrogen shift)
  C[C@@H](Cl)C[C@H](N)BF   barrier 8.5 kcal/mol  ([1,2] hydrogen shift)
  BC(=N)CC(C)Cl.F   barrier 64.3 kcal/mol  (loss of hydrogen fluoride)
  C=CC.[NH2+]=C(Cl)[BH2-]F   barrier 67.8 kcal/mol  (loss of propene)
  BF.C=C(N)C(C)Cl   barrier 67.9 kcal/mol
  C[C@@H](Cl)[C@@H](BF)[C]N.[H][H]   barrier 85.2 kcal/mol  (loss of hydrogen)